Computed reactions, easiest found (gas phase, no zero-point energy; products apart; closed-shell steps only)

CC(=O)NCPCN

| product | reaction energy (kcal/mol) | barrier (kcal/mol) |
|---|---|---|
| C/C(O)=N\CPCN | 16.8 ± 0.6 | 49.7 ± 0.6 |
| C=C(O)NCPCN | 30.0 ± 0.6 | 70.5 ± 0.6 |

O=C(O)PC[SiH3]

| product | reaction energy (kcal/mol) | barrier (kcal/mol) |
|---|---|---|
| O=C=O.[SiH3]CP | -4.9 ± 0.4 | 49.2 ± 0.4 |
| O=C1O[SiH2]CP1.[H][H] | -8.0 ± 0.4 | 50.0 ± 0.4 |
| O=CPC[SiH2]O | -19.2 ± 0.4 | 52.5 ± 0.4 |
| OC(O)=PC[SiH3] | 19.9 ± 0.4 | 54.9 ± 0.4 |
| O.O=C=PC[SiH3] | 23.4 ± 0.4 | 62.0 ± 0.4 |

N#CPCC1CCC1

| product | reaction energy (kcal/mol) | barrier (kcal/mol) |
|---|---|---|
| C=C.C=CCPC#N | 22.7 ± 0.6 | 66.9 ± 2.1 |
| C1=P(CC2CCC2)=N1 | 26.3 ± 0.6 | 67.3 ± 2.1 |
| C1CCC1.C=PC#N | 26.7 ± 0.6 | 81.4 ± 0.6 |
| CCC/C=C/PC#N | -4.9 ± 0.6 | 89.0 ± 0.6 |
| C#N.P=CC1CCC1 | 32.6 ± 0.6 | 94.3 ± 0.6 |

O=C(O)CCPCl

| product | reaction energy (kcal/mol) | barrier (kcal/mol) |
|---|---|---|
| C=C(O)O.C=PCl | 47.1 ± 0.5 | 57.2 ± 0.5 |
| OC1CCP(Cl)O1 | -8.2 ± 0.5 | 59.6 ± 0.5 |
| OC1(O)CCP1Cl | 20.6 ± 0.5 | 61.5 ± 0.5 |
| Cl.O=C(O)CC=P | 37.6 ± 0.5 | 65.3 ± 0.5 |
| O=CCCP(O)Cl | -0.8 ± 0.5 | 65.5 ± 0.5 |
| O.O=C1CCP1Cl | 30.5 ± 0.5 | 73.5 ± 0.5 |
| OC(O)=CCPCl | 25.2 ± 0.5 | 74.1 ± 0.5 |
| CCPCl.O=C=O | -4.5 ± 0.5 | 76.3 ± 0.5 |

CPc1ccc(F)cc1

| product | reaction energy (kcal/mol) | barrier (kcal/mol) |
|---|---|---|
| C/P=C1\C=CC(F)=CC1 | 28.6 ± 0.7 | 70.4 ± 0.7 |
| CP=C1C=CC(F)C=C1 | 25.1 ± 0.6 | 80.9 ± 0.7 |
| F[C@@]12C=C[C@H](C=C1)PC2 | 131.1 ± 0.6 | 144.6 ± 0.8 |

OCPCB(O)O

| product | reaction energy (kcal/mol) | barrier (kcal/mol) |
|---|---|---|
| O.OB1CPCO1 | 2.3 ± 0.5 | 25.1 ± 0.5 |
| CPCOB(O)O | -28.9 ± 0.5 | 48.6 ± 0.5 |
| C=PCB(O)O.O | 10.5 ± 0.5 | 57.1 ± 0.5 |
| CPCO.O=BO | 25.6 ± 0.5 | 66.7 ± 0.5 |
| C=[PH](O)CB(O)O | -5.4 ± 0.5 | 71.8 ± 0.5 |